Lowest calculated barriers found (electronic energies, gas phase; reactants and products apart; machine-learned potential)

reaction, reaction energy, barrier (kJ/mol)
CSC(C)(O)N(O)CF -> CC(=O)N(O)CF.CS | -4 ± 3 | 156 ± 3
CSC(C)(O)N(O)CF -> CSC(C)=O.ONCF | 4 ± 3 | 187 ± 3
CSC(C)(O)N(O)CF -> CSC(C)(O)/N=C/F.O | -117 ± 3 | 258 ± 3
CSC(C)(O)N(O)CF -> CSC(C)(O)/N=C\F.O | -105 ± 3 | 272 ± 3
CSC(C)(O)N(O)CF -> C=C(O)SC.ONCF | 95 ± 3 | 307 ± 3
CSC(C)(O)N(O)CF -> C.CSC(=O)N(O)CF | -19 ± 3 | 335 ± 3
CC1=CCC1(F)/C=C(\C)Br -> C=C/C(C)=C(F)\C=C(/C)Br | -41 ± 3 | 134 ± 3
CC1=CCC1(F)/C=C(\C)Br -> C=C(Br)[C@@H]1[C@]2(C)CC[C@]12F | 34 ± 3 | 200 ± 3
CC1=CCC1(F)/C=C(\C)Br -> C=C=CC/C(F)=C/C(C)Br | 28 ± 3 | 253 ± 3
CC1=CCC1(F)/C=C(\C)Br -> C=C(Br)/C=C(F)/C(C)=C\C | -26 ± 3 | 272 ± 3
CC1=CCC1(F)/C=C(\C)Br -> C[C@@H](Br)[C@@H]1[C@]2(C)C=C[C@]12F | 95 ± 3 | 276 ± 3
CC1(O)NCS1 -> C/C(O)=[NH+]\C[S-] | 76 ± 2 | 104 ± 2
CC1(O)NCS1 -> CC(=O)NCS | -97 ± 2 | 106 ± 2
CC1(O)NCS1 -> C=[NH+]C(C)(O)[S-] | 81 ± 2 | 134 ± 2
CC1(O)NCS1 -> CC(=O)SCN | -76 ± 2 | 162 ± 2
ClC1=CCSC1.N=C(O)C(N)O -> N[C@@H](O)C(=O)N[C@]1(Cl)CCSC1 | -146 ± 4 | 159 ± 4
ClC1=CCSC1.N=C(O)C(N)O -> N[C@@H](O)C(=O)N[C@@H]1CSC[C@H]1Cl | -145 ± 4 | 164 ± 4
ClC1=CCSC1.N=C(O)C(N)O -> N[C@@H](O)[C@@H](O)N[C@]1(Cl)C=CSC1 | -54 ± 4 | 228 ± 4
CC(N)C/C=N/O -> C=CNO.CC=N | 135 ± 2 | 211 ± 2
CC(N)C/C=N/O -> CC(N)CC#N.O | -138 ± 2 | 253 ± 2
CC(N)C/C=N/O -> C[C@@H]1C[C@@H](NO)N1 | 75 ± 2 | 291 ± 2
CC(N)C/C=N/O -> CC(N)/C=C/NO | 60 ± 2 | 292 ± 2
CC(N)C/C=N/O -> C=CC/C=N/O.N | 74 ± 2 | 300 ± 2
CC(N)C/C=N/O -> CC(N)CCN=O | 65 ± 2 | 317 ± 2
CC(N)C/C=N/O -> C.N=CC/C=N/O | 72 ± 2 | 373 ± 9
CC(N)C/C=N/O -> C/C=N/O.CC=N | 74 ± 2 | 418 ± 2
C=CCC(=S)S.O=C=C1CC1O -> O=C(CCCC(=S)S)C1=C(O)C1 | -87 ± 4 | 168 ± 4